Calculated reaction path (electronic energies, gas phase; machine-learned potential, ±0.8 kcal/mol)

O=C(O)SN1COC(O)=N1 → O=C1NN(SC(=O)O)CO1

Start (Å)
O -0.10 -3.76 -1.10
C -0.42 -2.70 -0.66
O -1.57 -2.42 -0.07
S 0.73 -1.32 -0.80
N -0.25 -0.10 -0.07
C -0.42 1.12 -0.86
O 0.56 2.04 -0.35
C 0.79 1.55 0.87
O 1.47 2.35 1.66
N 0.35 0.38 1.17
H -1.53 -1.47 0.18
H -0.25 0.95 -1.92
H -1.41 1.54 -0.67
H 1.66 1.86 2.47

Saddle point (Å), 21 kcal/mol above the start
O 0.92 -3.24 -0.27
C 0.30 -2.29 0.13
O -0.10 -1.89 1.25
S -0.12 -1.22 -1.44
N -1.04 0.25 -0.92
C -0.36 1.46 -1.31
O 0.69 1.67 -0.28
C 0.28 0.95 0.70
O 0.98 0.87 1.79
N -0.88 0.34 0.50
H -0.92 -0.61 0.97
H 0.12 1.38 -2.28
H -1.03 2.32 -1.22
H 0.76 0.04 2.23

Product (Å), -5 kcal/mol from the start
O 0.86 -3.34 -0.56
C 0.70 -2.18 -0.36
O 1.59 -1.41 0.25
S -0.85 -1.52 -1.01
N -1.07 0.13 -0.60
C -0.04 1.08 -0.96
O 0.70 1.28 0.25
C -0.22 1.16 1.28
O -0.09 1.61 2.37
N -1.25 0.39 0.78
H -2.20 0.56 1.09
H 0.62 0.70 -1.73
H -0.49 2.03 -1.24
H 1.34 -0.48 0.30

Bond lengths, start to saddle to product (Å; atoms in order): O3–H11 0.98, 1.54, 4.35; O9–H14 0.96, 0.97, 3.27; O3–H14 5.94, 2.33, 0.97; N10–H11 2.82, 1.06, 1.01


O=C(COc1ccccc1)C(O)C(F)(F)F → O/C(COc1ccccc1)=C(/O)C(F)(F)F ([1,3] hydrogen shift)

Start (Å)
C -1.73 -2.14 -1.35
O -1.87 -0.97 -2.10
C -1.77 -1.91 0.16
O -2.38 -2.67 0.87
C -1.08 -0.73 0.81
C -0.48 -2.92 -1.78
F 0.63 -2.19 -1.67
F -0.58 -3.30 -3.05
F -0.33 -4.01 -1.03
O -0.33 0.02 -0.13
C 0.46 1.03 0.36
C 1.30 1.64 -0.58
C 2.12 2.68 -0.18
C 2.12 3.11 1.14
C 1.28 2.50 2.06
C 0.44 1.46 1.68
H -2.57 -2.79 -1.58
H -1.21 -0.34 -1.78
H -0.43 -1.12 1.60
H -1.85 -0.11 1.28
H 1.30 1.28 -1.60
H 2.77 3.15 -0.90
H 2.77 3.92 1.45
H 1.27 2.83 3.09
H -0.20 1.00 2.41

Saddle point (Å), 69 kcal/mol above the start
C -1.63 -2.07 -1.52
O -1.75 -1.02 -2.43
C -1.67 -1.76 -0.11
O -2.31 -2.70 0.48
C -1.15 -0.61 0.67
C -0.53 -3.02 -1.90
F 0.64 -2.36 -2.12
F -0.81 -3.66 -3.03
F -0.28 -3.93 -0.96
O -0.26 0.10 -0.16
C 0.47 1.10 0.42
C 1.28 1.83 -0.45
C 2.08 2.84 0.05
C 2.09 3.14 1.41
C 1.28 2.41 2.27
C 0.46 1.39 1.78
H -2.52 -3.02 -0.69
H -0.90 -0.58 -2.52
H -0.65 -1.04 1.55
H -1.97 0.02 1.01
H 1.26 1.59 -1.50
H 2.70 3.41 -0.63
H 2.72 3.92 1.79
H 1.28 2.62 3.33
H -0.16 0.84 2.47

Product (Å), +7 kcal/mol from the start
C -0.97 -2.13 -1.48
O -0.85 -1.04 -2.30
C -0.88 -2.09 -0.14
O -1.02 -3.13 0.73
C -0.60 -0.83 0.63
C -1.23 -3.35 -2.30
F -0.19 -3.64 -3.08
F -2.29 -3.19 -3.10
F -1.47 -4.44 -1.55
O 0.27 0.00 -0.12
C 0.63 1.20 0.44
C 1.45 2.01 -0.34
C 1.86 3.24 0.15
C 1.47 3.67 1.41
C 0.65 2.86 2.18
C 0.22 1.62 1.71
H -1.30 -3.91 0.25
H -0.37 -0.36 -1.81
H -0.13 -1.12 1.57
H -1.53 -0.30 0.84
H 1.75 1.66 -1.32
H 2.50 3.86 -0.46
H 1.79 4.63 1.79
H 0.34 3.18 3.16
H -0.41 1.00 2.32

Changing bonds at start, saddle and product (Å; atoms numbered as listed): C1–H17 1.09, 1.55, 2.51; O4–H17 2.46, 1.23, 0.96


CSC1=NC(C#N)=C=CN1C → C#C/C(C#N)=N\C(=N\C)SC (ring opening)

Start (Å)
C 1.66 2.43 0.08
S 1.92 0.66 0.30
C 0.28 0.11 0.06
N -0.69 0.95 -0.21
C -1.93 0.43 -0.38
C -2.92 1.45 -0.67
N -3.71 2.27 -0.90
C -2.33 -0.91 -0.31
C -1.22 -1.70 -0.02
N 0.05 -1.23 0.16
C 1.15 -2.14 0.46
H 2.64 2.87 0.23
H 1.29 2.64 -0.92
H 0.96 2.80 0.82
H -1.28 -2.77 0.08
H 1.92 -2.06 -0.31
H 0.75 -3.15 0.48
H 1.58 -1.89 1.43

Saddle point (Å), 28 kcal/mol above the start
C 1.57 2.46 0.09
S 1.92 0.71 0.32
C 0.34 -0.03 0.07
N -0.68 0.87 -0.23
C -1.91 0.49 -0.38
C -2.84 1.57 -0.67
N -3.59 2.41 -0.91
C -2.42 -0.84 -0.28
C -1.74 -1.87 -0.07
N 0.20 -1.31 0.15
C 1.35 -2.13 0.46
H 2.53 2.96 0.23
H 1.20 2.65 -0.91
H 0.86 2.82 0.82
H -1.62 -2.92 0.06
H 2.12 -2.02 -0.30
H 1.04 -3.17 0.50
H 1.78 -1.86 1.43

Product (Å), +10 kcal/mol from the start
C 1.27 2.40 0.63
S 1.90 0.72 0.50
C 0.61 -0.10 -0.39
N -0.43 0.74 -0.83
C -1.64 0.42 -0.52
C -2.69 1.27 -1.03
N -3.55 1.94 -1.42
C -2.07 -0.66 0.32
C -2.52 -1.51 1.04
N 0.62 -1.33 -0.70
C 1.78 -2.11 -0.30
H 2.05 2.95 1.16
H 1.12 2.83 -0.36
H 0.35 2.44 1.20
H -2.90 -2.28 1.67
H 2.69 -1.73 -0.77
H 1.63 -3.14 -0.61
H 1.92 -2.08 0.78

Bond lengths, start to saddle to product (Å; atoms in order): C9–N10 1.37, 2.04, 3.59